Computed reactions, easiest found (gas phase, electronic energies; relative to separate molecules; machine-learned potential, ±0.04 eV)

{
  "reactant": "P/C=C\\CSCl.S=C1C=C(Br)N1",
  "reactions_ev": [
    {
      "product": "P=C[C@@H](CSCl)[C@@H]1C(=S)N[C@H]1Br",
      "barrier": 0.99,
      "reaction_energy": -1.96,
      "type": "addition"
    },
    {
      "product": "P=C[C@@H](CSCl)S[C@@H]1C=C(Br)N1",
      "barrier": 1.05,
      "reaction_energy": -0.75,
      "type": "addition"
    },
    {
      "product": "P=C[C@@H](CSCl)[C@]1(Br)CC(=S)N1",
      "barrier": 1.07,
      "reaction_energy": -1.98,
      "type": "addition"
    },
    {
      "product": "P=C[C@@H](CSCl)[C@@]1(S)C=C(Br)N1",
      "barrier": 1.25,
      "reaction_energy": -0.81,
      "type": "addition"
    },
    {
      "product": "P[C@@H]1[C@H](CSCl)SC2=C[C@@]1(Br)N2",
      "barrier": 1.59,
      "reaction_energy": 0.34,
      "type": "[4+2] cycloaddition"
    }
  ]
}